Partners for N=C=NCCCO: lowest calculated barriers found (electronic energies, gas phase; reactants and products apart; closed-shell steps only; ±3 kJ/mol)

| partner | products | barrier (kJ/mol) | reaction energy (kJ/mol) |
|---|---|---|---|
| hydrogen chloride | N/C(Cl)=N/CCCO | 50 | -82 |
| formic acid | N#CNCCCO.O=CO | 55 | -14 |
| pyrrole | C1=CN=CC1.N#CNCCCO | 171 | 56 |
| isoprene | C=CC(C)(C)C(=N)/N=C/CCO | 182 | -76 |
| methyl vinyl ether | COC(C)C(=N)/N=C/CCO | 184 | -95 |
| 1-methoxybutadiene | CO/C=C\CCN=C=NCCCO | 238 | -71 |